Calculated reactions, lowest barriers found (electronic energies, gas phase; reactants and products apart)

reaction, barrier, reaction energy (kJ/mol)
C=C/C=N/C1=NCC=C1>>C=C/C=N/c1ccc[nH]1,164 ± 3,-54 ± 3
C=C/C=N/C1=NCC=C1>>C=C[C]/N=C1/C=CCN1,225 ± 3,176 ± 3
C=C/C=N/C1=NCC=C1>>C1=N/C=C/C/C=C\CN=1,448 ± 9,151 ± 3
CO[C@@](C)(O)[C@@H](O)F>>CC(=O)C(O)F.CO,200 ± 2,61 ± 2
CO[C@@](C)(O)[C@@H](O)F>>COC(C)(O)C=O.F,215 ± 2,60 ± 2
CO[C@@](C)(O)[C@@H](O)F>>C=C(OC)C(O)F.O,299 ± 2,88 ± 2
CO[C@@](C)(O)[C@@H](O)F>>CO/C(C)=C(\O)F.O,344 ± 2,113 ± 2
CO[C@@](C)(O)[C@@H](O)F>>C.COC(=O)C(O)F,359 ± 2,5 ± 2
COC(C)(N)N1CC(=O)O1>>C=NC(C)(N)OC.O=C=O,140 ± 3,-187 ± 3
COC(C)(N)N1CC(=O)O1>>COC(C)=N.O=C1CNO1,221 ± 3,55 ± 3
COC(C)(N)N1CC(=O)O1>>COCC(=O)O/N=C(/C)N,298 ± 3,-44 ± 3
COC(C)(N)N1CC(=O)O1>>COC(C)(N)N1C=C(O)O1,407 ± 3,148 ± 3
CC(Cl)(CO)C1=CC1>>C/C(CO)=C1\CC1Cl,173 ± 2,-49 ± 2
CC(Cl)(CO)C1=CC1>>C=O.CC(Cl)=C1CC1,179 ± 2,25 ± 2
CC(Cl)(CO)C1=CC1>>C=C(CO)C1=CC1.Cl,189 ± 3,74 ± 2
CC(Cl)(CO)C1=CC1>>CC(CO)=C1C=C1.Cl,199 ± 3,104 ± 2
CC(Cl)(CO)C1=CC1>>C/C=C1\[C@@H](O)[C@@]1(C)Cl,281 ± 9,-51 ± 2
CC(Cl)(CO)C1=CC1>>C=O.CC(Cl)C1=CC1,409 ± 2,94 ± 2
C=C(C)C(N)/C=C(/N)Cl>>C=C(C)C(N)C=C=N.Cl,179 ± 3,97 ± 3
C=C(C)C(N)/C=C(/N)Cl>>CC1(C)[C@@H](N)[C@@H]1C(=N)Cl,211 ± 3,-7 ± 3
C=C(C)C(N)/C=C(/N)Cl>>CC1(C)[C@H](C(=N)Cl)[C@@H]1N,248 ± 3,-12 ± 3
C=C(C)C(N)/C=C(/N)Cl>>C[C@@]12C[C@](N)(Cl)[C@@H]1[C@@H]2N,274 ± 9,35 ± 3
C=C(C)C(N)/C=C(/N)Cl>>C#CC.N/C=C\C(N)Cl,320 ± 3,129 ± 3
FC1=CC2(CO2)C1>>C=C(F)/C=C1\CO1,143 ± 2,-16 ± 2
FC1=CC2(CO2)C1>>O=CC1C=C(F)C1,214 ± 9,-94 ± 2
FC1=CC2(CO2)C1>>O=C1CC=C(F)C1,253 ± 9,-216 ± 2
FC1=CC2(CO2)C1>>OCC1=CC(F)=C1,254 ± 2,105 ± 2
Brc1ccco1.CC1N=NCN1>>C[C@@H]1NC=NN1[C@@H]1C=CO[C@H]1Br,178 ± 4,-53 ± 4
Brc1ccco1.CC1N=NCN1>>CC1=NN(C2CC=C(Br)O2)CN1,187 ± 4,-71 ± 4
Brc1ccco1.CC1N=NCN1>>C[C@@H]1NC=NN1[C@H]1CC=C(Br)O1,188 ± 4,-64 ± 4
Brc1ccco1.CC1N=NCN1>>CC1=NN(C2(Br)CC=CO2)CN1,190 ± 4,-80 ± 4
Brc1ccco1.CC1N=NCN1>>C[C@@H]1NC=NN1[C@@H]1CC=C(Br)O1,193 ± 4,-50 ± 4
Brc1ccco1.CC1N=NCN1>>Br[C@@]1(C[C@@H]2N=NCN2)C=CCO1,281 ± 4,-56 ± 4
COC1OC(=O)N=C1C>>COC(C)(C=O)N=C=O,167 ± 3,41 ± 3
COC1OC(=O)N=C1C>>COC(=O)C(C)N=C=O,194 ± 3,-47 ± 3
COC1OC(=O)N=C1C>>C=C1NC(=O)OC1OC,321 ± 3,-2 ± 3
C=C1PC1O.CN1OC1(N)Cl>>C=C(C=O)PN(C)C(N)(O)Cl,122 ± 9,-378 ± 3
CN1CNC(N)(F)C1>>CN1CNC(=N)C1.F,110 ± 2,41 ± 2
CN1CNC(N)(F)C1>>CN1C=C(N)NC1.F,134 ± 2,86 ± 2
CN1CNC(N)(F)C1>>C=NC(N)(F)CNC,232 ± 2,52 ± 2
CN1CNC(N)(F)C1>>CN1CN=C(F)C1.N,234 ± 2,67 ± 2
CN1CNC(N)(F)C1>>CN(C)CNC(=N)F,383 ± 2,21 ± 2
CC1=CNC(O)C1=O>>C/C(=C/N)C(=O)C=O,202 ± 2,27 ± 2
CC1=CNC(O)C1=O>>CC(C=N)C(=O)C=O,223 ± 2,64 ± 3
CC1=CNC(O)C1=O>>CC1=CN=CC1=O.O,245 ± 2,93 ± 2
CC1=CNC(O)C1=O>>C[C@@]12CN1[C@@H](O)C2=O,311 ± 2,160 ± 2
CC1=CNC(O)C1=O>>Cc1c[nH]c(O)c1O,316 ± 3,14 ± 2
CC1=CNC(O)C1=O>>CC1=CN2[C@@H](O)[C@]12O,414 ± 2,246 ± 2
C=CCC(S)(CC)C(=S)OC>>C=CC[C@@]1(CC)S[C@@]1(S)OC,154 ± 3,51 ± 3
C=CCC(S)(CC)C(=S)OC>>C=CC.CCC(=S)C(=S)OC,175 ± 3,86 ± 3
C=CCC(S)(CC)C(=S)OC>>CC[C@@]1(C(=S)OC)C[C@@H](C)S1,214 ± 9,-34 ± 3
C=CCC(S)(CC)C(=S)OC>>C=CCC(=S)CC.COC=S,344 ± 3,95 ± 3
C=CCC(S)(CC)C(=S)OC>>C=CCC(=S)C(=S)OC.CC,363 ± 3,90 ± 3
C=CCC(S)(CC)C(=S)OC>>COC(=S)[C@@]1(S)C[C@@H](C)[C@@H]1C,397 ± 3,-14 ± 3